[R]C=C with methaniminium (addition): computed barriers against R (electronic energies, gas phase; relative to the pair in contact; lowest routes found; machine-learned potential, ±0.4 kcal/mol)

R = fluoro: C=CF.C=[NH2+] → CC(F)C=[NH2+]

R,barrier relative to R = H / kcal/mol,reaction energy / kcal/mol
methoxymethyl,+10.8,-27.8
methyl,+1.3,-33.1
chloromethyl,+13.3,-24.8
H,0.0,-34.9
fluoro,+15.9,-25.8
(R = H: 19.6 kcal/mol)